Addition, calculated (gas phase, no zero-point energy; relative to separate molecules; closed-shell steps only; from a machine-learned potential, ±0.7 kcal/mol)

barrier in kcal/mol
FC1=CNN1.OC(O)C1=CC1>>OC(O)C1(C2NN=C2F)CC1  16.9
C=CO.CC(=C=O)c1ccccc1>>C=COC(=O)C(C)c1ccccc1  37.6
C#N.CCC(C)=C=O>>C=NC(=O)C(=C)CC  42.1
C=CC(=C)C.N#CCCC=C=O>>C=CC(=C)C/N=C/CCC=C=O  47.6
CCO.O=C=CC[SiH3]>>O=C(CCO)CC[SiH3]  57.8
CC(=C=O)CC(=O)O.CP(C)C>>CC(=C=O)CC(O)(O)CP(C)C  79.0